Easiest reactions found, calculated (gas phase, electronic energies; products apart; machine-learned potential, ±3 kJ/mol)

C[C@H]1CN=C=C([Si@@H]2C[C@H]2O)O1

| product | barrier (kJ/mol) | reaction energy (kJ/mol) | kind |
|---|---|---|---|
| C=CC.N#CC(=O)[Si@@H]1C[C@H]1O | 111 | -89 | retro-[4+2] cycloaddition |
| C=NC#C[Si@@H]1C[C@H]1O.CC=O | 143 | -10 | retro-[4+2] cycloaddition |
| CC1CN=C=C([SiH]2C=C2)O1.O | 278 | +46 | loss of water |
| C[C@H]1CN=C=C([Si@H](C)C=O)O1 | 294 | -108 |  |

* * *

C/C=C/N=C(\O)C(=N)CC

| product | barrier (kJ/mol) | reaction energy (kJ/mol) | kind |
|---|---|---|---|
| CC/C=N\C(=O)C(=N)CC | 114 | -18 | [1,5] hydrogen shift |

* * *

C=C(O)CC(=C=S)C(C)=O

| product | barrier (kJ/mol) | reaction energy (kJ/mol) | kind |
|---|---|---|---|
| CC(=O)[C@]12C[C@@]1(O)CC2=S | 94 | +55 |  |
| C=C1CC(C(C)=O)C(=S)O1 | 267 | -60 |  |

* * *

C=C1SP(C)C(C)=CC1=N

| product | barrier (kJ/mol) | reaction energy (kJ/mol) | kind |
|---|---|---|---|
| C=P/C(C)=C\C(=N)C(C)=S | 190 | +139 |  |
| C/P=C(\C)C1CC(=S)C1=N | 270 | +152 | [3,3] sigmatropic shift |
| C=C1[C@H]2C(=N)[C@@]2(C)SP1C | 294 | +101 |  |
| C=C(C#N)SP(C)C(=C)C | 450 | +31 |  |